[1,5] shift of a group, calculated (gas phase, electronic energies; closed-shell steps only; from a machine-learned potential)

(barrier, reaction energy; kcal/mol)
NC(O)C([SiH3])=C=CC=O → NC(O)C#C/C=C\O[SiH3]: 31 ± 1, -8 ± 1
C/N=C(\Br)N=C=C=C1CC1 → C=C1C#CN(/C(Br)=N/C)C1: 68 ± 1, 35 ± 1
CNC#C/C(C)=C\CO → C=CC(C)=C=C(O)NC: 58 ± 1, -8 ± 1
COC(=O)C/C=C\S(C)(=O)=O → C=CC=S(C)(=O)OC(=O)OC: 72 ± 1, 45 ± 1
C=CCc1cccs1 → C=CC1C=CC(=C)S1: 99 ± 2, 15 ± 1
CC(=O)c1ccco1 → CC1C=CC(=C=O)O1: 105 ± 1, 36 ± 1
C/C(=N/C#N)C(=O)Cl → CC(=C=O)N=C=NCl: 67 ± 2, 47 ± 1
O=NC(=O)/N=C1\CS1 → O=NC1=NC(=S)CO1: 17 ± 2, -13 ± 2
CN(C)C(=O)C[N+](=O)[O-] → C/N=C(\[O-])C[N+](=O)OC: 94 ± 1, 63 ± 1
CC#C/C=N\CF → C=NC=C=C(C)F: 59 ± 1, 7 ± 1
CC(=O)OC/C=C\c1ccc(C(F)(F)F)cc1 → C=C/C=C1/C=CC(C(F)(F)F)=CC1OC(C)=O: 69 ± 1, 25 ± 1
FC(F)/C=C\Cc1ccco1 → C=C1C=CC(/C=C\C(F)F)O1: 88 ± 2, 13 ± 1